Calculated reactions (electronic energies, gas phase; relative to separate molecules; closed-shell steps only; machine-learned potential)

# C/N=C/C1CN1.CC#CSCN

| product | barrier (kcal/mol) |
|---|---|
| C/N=C/[C@@H]1CN1[C@H](C)[C]SCN | 59.4 ± 2.2 |


# CC1=CN(O)CC1C

| product | barrier (kcal/mol) |
|---|---|
| CC1=C(C)CN=C1.O | 41.4 ± 0.6 |
| C[C@@H]1CN=C[C@]1(C)O | 42.0 ± 0.6 |
| CC1=CN=CC1C.O | 47.4 ± 2.1 |
| C[C@@H]1C=[N+]([O-])C[C@H]1C | 66.9 ± 0.6 |
| CC(C)=C(C)/C=N/O | 68.6 ± 0.6 |


# CCCC(N)(Cl)[SiH2]C(O)O

| product | barrier (kcal/mol) |
|---|---|
| CCCC(N)([SiH2]Cl)C(O)O | 19.1 ± 0.7 |
| CC/C=C(\N)[SiH2]C(O)O.Cl | 28.7 ± 0.7 |
| CCCC(N)(Cl)[SiH2]C=O.O | 49.3 ± 0.7 |
| CCCC(N)(Cl)/[SiH]=C\O.O | 64.1 ± 0.8 |


# NO[C@@H]1CC[Si@@H]1Cl

| product | barrier (kcal/mol) |
|---|---|
| N[SiH](Cl)CCC=O | 24.7 ± 0.5 |